Calculated reaction path (electronic energies, gas phase; ±0.6 kcal/mol)

CC[C@@](O)(S)[C@@H](O)CO → CCC(=S)C(O)CO.O (loss of water)

21
reactant, positions in Å
C 0.041 -0.879 1.971
C 0.822 -1.299 0.735
C 0.936 -0.238 -0.364
O 1.568 0.941 0.097
S 1.962 -1.040 -1.656
C -0.400 0.228 -0.960
O -1.253 -0.888 -1.062
C -1.091 1.345 -0.182
O -2.363 1.591 -0.783
H 0.374 0.091 2.338
H 0.193 -1.608 2.765
H -1.026 -0.832 1.766
H 1.846 -1.552 1.022
H 0.377 -2.192 0.298
H 2.495 0.728 0.241
H 1.974 0.013 -2.481
H -0.188 0.630 -1.960
H -2.128 -0.531 -1.245
H -1.298 1.046 0.839
H -0.473 2.241 -0.171
H -2.229 2.133 -1.562

21
transition state, 42.8 kcal/mol above the reactant
C 0.198 -0.883 1.856
C 0.851 -1.361 0.565
C 0.830 -0.407 -0.613
O 1.665 0.899 -0.170
S 1.907 -0.860 -1.966
C -0.550 0.123 -1.031
O -1.466 -0.934 -0.816
C -1.037 1.374 -0.308
O -2.388 1.621 -0.688
H 0.600 0.073 2.202
H 0.378 -1.610 2.647
H -0.877 -0.776 1.737
H 1.899 -1.626 0.729
H 0.360 -2.265 0.214
H 2.118 0.686 0.659
H 2.323 0.572 -1.026
H -0.491 0.354 -2.099
H -2.340 -0.545 -0.927
H -1.053 1.227 0.769
H -0.400 2.227 -0.539
H -2.387 2.041 -1.551

21
product, 4.6 kcal/mol relative to the reactant
C 0.243 -1.041 1.710
C 0.658 -1.719 0.398
C 0.601 -0.798 -0.782
O 1.970 1.932 1.018
S 1.926 -0.306 -1.592
C -0.748 -0.286 -1.219
O -1.782 -1.088 -0.690
C -0.933 1.167 -0.766
O -2.267 1.575 -1.039
H 0.856 -0.163 1.906
H 0.373 -1.745 2.530
H -0.801 -0.744 1.680
H 1.672 -2.105 0.475
H -0.024 -2.548 0.200
H 2.689 2.469 1.352
H 2.384 1.318 0.404
H -0.773 -0.305 -2.315
H -2.575 -0.539 -0.715
H -0.802 1.245 0.312
H -0.198 1.804 -1.254
H -2.329 1.803 -1.969

Bond lengths, start to saddle to product (Å; atoms in order): C3–O4 1.42, 1.61, 3.54; S5–H16 1.34, 1.76, 2.61; O4–H16 2.77, 1.13, 0.96